Calculated barriers (electronic energies, gas phase; relative to separate molecules; closed-shell steps only; machine-learned potential)

# CCCC(O)(F)SC
→ CCCC(=O)SC.F: Ea = 33.6 ± 0.6 kcal/mol
→ CCCC(=O)F.CS: Ea = 42.6 ± 0.6 kcal/mol
→ CC/C=C(\O)SC.F: Ea = 51.4 ± 0.6 kcal/mol
→ CC/C=C(/O)SC.F: Ea = 58.1 ± 0.6 kcal/mol
→ CC/C=C(/O)F.CS: Ea = 69.4 ± 0.6 kcal/mol
→ CC/C=C(\F)SC.O: Ea = 77.9 ± 0.6 kcal/mol
→ CCCC(O)=S.CF: Ea = 82.5 ± 0.6 kcal/mol
→ CCC.CSC(=O)F: Ea = 85.3 ± 0.6 kcal/mol

# C=C(Cl)C(F)OC=O
→ O=COC/C(Cl)=C\F: Ea = 48.0 ± 0.6 kcal/mol
→ C=C(Cl)C=O.O=CF: Ea = 52.5 ± 0.6 kcal/mol
→ C/C(Cl)=C/F.O=C=O: Ea = 56.8 ± 0.6 kcal/mol
→ C/C(Cl)=C\F.O=C=O: Ea = 58.2 ± 0.6 kcal/mol
→ O=CC[C@@]1(Cl)O[C@H]1F: Ea = 64.5 ± 0.6 kcal/mol
→ C=C(Cl)C(O)F.[C-]#[O+]: Ea = 64.8 ± 0.6 kcal/mol
→ O=CO[C@@]1(Cl)C[C@@H]1F: Ea = 70.8 ± 0.6 kcal/mol
→ O=COC/C(Cl)=C/F: Ea = 71.5 ± 0.6 kcal/mol
→ C/C(Cl)=C(/F)OC=O: Ea = 74.0 ± 0.6 kcal/mol

# N/C(CO)=C1\CCNC1
→ N/C(CO)=C1\[CH-]C[NH2+]C1: Ea = 69.7 ± 0.6 kcal/mol
→ N[C@@H](CO)[C@@]12CCN1C2: Ea = 94.9 ± 0.7 kcal/mol

# C=CC/C=N/C.ONCC=C=S
→ C/N=C/C=C\CS/C=C\CNO: Ea = 25.1 ± 0.8 kcal/mol
→ C=CC[C@@H](N=C)[C@H](C=S)CNO: Ea = 39.8 ± 0.8 kcal/mol
→ C/N=C/CCCONCC=C=S: Ea = 52.4 ± 0.8 kcal/mol

# COC/[NH+]=C/CCF
→ CO/C=[NH+]\CCCF: Ea = 59.1 ± 0.6 kcal/mol
→ C/C(CCF)=[NH+]\CO: Ea = 95.5 ± 0.6 kcal/mol

# C1=NC12CS2.N/C(F)=C(/N)S
→ NC(=S)[C@@](N)(F)[C@H]1N[C@]12CS2: Ea = 3.7 ± 0.8 kcal/mol
→ N/C(F)=C(\[S-])[NH2+]C1N=C1CS: Ea = 13.9 ± 0.8 kcal/mol
→ N=C(F)[C@@](N)(S)N1C[C@@]12CS2: Ea = 25.9 ± 0.8 kcal/mol

# NCC(=C=CO)C(N)=O
→ N=C(O)C(=C=CO)CN: Ea = 47.3 ± 0.6 kcal/mol
→ C=N.NC(=O)C#CCO: Ea = 56.8 ± 0.6 kcal/mol
→ NC/C(=C/C=O)C(N)=O: Ea = 64.6 ± 0.7 kcal/mol
→ NC(=O)C1C=C(O)NC1: Ea = 70.5 ± 0.6 kcal/mol
→ C=N.NC(=O)C=C=CO: Ea = 73.0 ± 0.7 kcal/mol
→ NC=O.NCC#CC=O: Ea = 81.5 ± 0.6 kcal/mol

# CN1C(=N)CC=C1F
→ C[N+]1=C(F)CC=C1[NH-]: Ea = 60.1 ± 0.6 kcal/mol
→ CN1C(F)=C[C@@H]2N[C@@H]21: Ea = 64.2 ± 0.6 kcal/mol
→ C/N=C(F)/C=C\C=N: Ea = 64.6 ± 0.6 kcal/mol
→ C/N=C(\F)C1CC1=N: Ea = 69.3 ± 0.6 kcal/mol
→ C[NH+]1C([NH-])=CC=C1F: Ea = 77.2 ± 0.6 kcal/mol
→ C[C@@]1(F)[C@H]2CC(=N)N21: Ea = 89.5 ± 2.1 kcal/mol
→ C/C=C(/F)N(C)C#N: Ea = 101.9 ± 0.6 kcal/mol